Loss of acetylene, calculated (gas phase, electronic energies; products apart; closed-shell steps only; machine-learned potential)

reaction energy, barrier in kcal/mol
C#CC1N=C(C)C(=S)N1 → C#C.CC1=NC=NC1=S: +34.2 ± 0.6, 88.9 ± 2.1
C=CC(OCC)([SiH2]N)C(=C)C → C#C.CCOC([SiH2]N)=C(C)C: +33.7 ± 0.8, 71.5 ± 0.8
C=CN(C#CC)[SiH](C)NC → C#C.CC=C=N[SiH](C)NC: +26.4 ± 0.7, 66.3 ± 0.7
C=CC(P)C#N → C#C.N=C=CP: +61.3 ± 0.4, 81.8 ± 0.4
C=CC(N)(O)C=C → C#C.C/C=C(\N)O: +33.5 ± 0.5, 69.7 ± 0.5
C#CC1CCCC(C)=C1F → C#C.C=C1CCCC=C1F: +24.7 ± 0.7, 86.1 ± 0.7